Loss of ethanol: 5 computed examples (electronic energies, gas phase; products apart; closed-shell steps only; ±0.6 kcal/mol)

reaction energy, barrier in kcal/mol
CCOC(C=N)NN → CCO.N=C/C=N/N: 5.7, 60.1
C#CC(N)(/C=C/O)OCC → C#CC(=N)/C=C/O.CCO: 8.1, 46.3
CN[SiH](F)CCO → C/N=[SiH]\F.CCO: 54.2, 83.5
CCOC1(C)CCCC1 → CC1=CCCC1.CCO: 14.9, 64.7
CCOC(C)C(O)(S)S → C=CC(O)(S)S.CCO: 21.3, 70.9